Calculated relative energies of isomers, kcal/mol (electronic energies, gas phase; best shapes found; ±0.6 kcal/mol)

| isomer | energy |
|---|---|
| CC1=CC(O)(F)C=C1 | 0.0 |
| CC1C=CC(F)=C1O | 3.7 |
| CC1=C(O)C(F)C=C1 | 4.1 |
| CC1(O)C=CC(F)=C1 | 5.6 |
| CC1=CC=C(F)C1O | 7.8 |
| C[C@@]12C=C[C@@H](F)[C@@H]1O2 | 16.3 |